Calculated reactions (gas phase, no zero-point energy; reactants and products apart; ±0.5 kcal/mol)

reactant: C[CH:1]1[CH2:2][CH:3]=C=C[O:4]1
product: C(C=[O:4])#[CH:3].C[CH:1]=[CH2:2]
bonds: broken C1-O4, C2-C3
barrier: 36 kcal/mol
reaction energy: 7 kcal/mol

reactant: C[CH:1]1[CH2:2]C=C=[CH:3][O:4]1
product: C(C=[CH2:2])#[CH:3].C[CH:1]=[O:4]
bonds: broken C1-C2, C3-O4
barrier: 37 kcal/mol
reaction energy: 0 kcal/mol

reactant: C[CH:1]1C[CH:2]=C=[CH:3][O:4]1
product: C[C:1](C[CH2:2]C#[CH:3])=[O:4]
bonds: broken C1-H5, C3-O4; formed C2-H5
barrier: 47 kcal/mol
reaction energy: -29 kcal/mol

reactant: C[CH:1]1CC=C=[CH:2][O:3]1
product: C[C:1](CC=C=[CH2:2])=[O:3]
bonds: broken C1-H4, C2-O3; formed C2-H4
barrier: 60 kcal/mol
reaction energy: -29 kcal/mol

reactant: C1=CC[CH:2]([CH3:1])[O:3]C=1
product: C(=CC[CH:2]=[CH2:1])=C[OH:3]
bonds: broken C1-H4, C2-O3; formed O3-H4
barrier: 61 kcal/mol
reaction energy: -10 kcal/mol

reactant: C1=[C:3]=C[O:4][CH:2]([CH3:1])C1
product: C(/[CH:3]=C\C[CH:2]=[CH2:1])=[O:4]
bonds: broken C1-H5, C2-O4; formed C3-H5
barrier: 80 kcal/mol
reaction energy: -34 kcal/mol


reactant: F/C(=C/C#[CH:1])[CH2:2]F
product: F/C(C=C=[CH2:1])=[CH:2]\F
bonds: broken C2-H3; formed C1-H3
barrier: 53 kcal/mol
reaction energy: 2 kcal/mol

reactant: F/C(=C/C#[CH:1])[CH2:2][F:3]
product: FC(C=C=[CH:1][F:3])=[CH2:2]
bonds: broken C2-F3; formed C1-F3
barrier: 75 kcal/mol
reaction energy: 3 kcal/mol

reactant: C#C/[CH:1]=[C:2](\CF)[F:3]
product: C#C[C:1]#[C:2]CF.[FH:3]
bonds: broken C1-H4, C2-F3; formed F3-H4
barrier: 78 kcal/mol
reaction energy: 25 kcal/mol

reactant: C#C/C=[C:1](/[F:2])[CH2:3]F
product: C#CC=[C:1]=[CH:3]F.[FH:2]
bonds: broken C1-F2, C3-H4; formed F2-H4
barrier: 84 kcal/mol
reaction energy: 30 kcal/mol


reactant: COCOC[C:1](O)=[O:2].[ClH:3]
product: COCOC[C:1](O)([OH:2])[Cl:3]
bonds: broken Cl3-H4; formed C1-Cl3, O2-H4
barrier: 29 kcal/mol
reaction energy: 3 kcal/mol

reactant: COCOC[C:1](=O)[OH:2].[ClH:3]
product: COCOC[C:1](=O)[Cl:3].[OH2:2]
bonds: broken C1-O2, Cl3-H4; formed C1-Cl3, O2-H4
barrier: 39 kcal/mol
reaction energy: 8 kcal/mol